Calculated barriers (gas phase, electronic energies; relative to separate molecules; ±3 kJ/mol)

From CC(=N)CC(C)=O.NN
* CC(=N)CC(C)(O)NN, barrier 140 kJ/mol  (addition)
* C.CC(=N)CC(=O)NN, barrier 276 kJ/mol